Addition: 10 computed examples (gas phase, no zero-point energy; relative to separate molecules; closed-shell steps only; machine-learned potential)

(barrier, reaction energy; eV)
- C/C(C=O)=C\N.ClC1(Cl)C=C1 → C/C(=C/O)C(N)C1=CC1(Cl)Cl: 1.26 ± 0.03, -0.54 ± 0.03
- C1=C(C2CO2)C1.C=CC(=C)C → C/C=C(/C)C[C@H]1O[C@@H]1C1=CC1: 2.46 ± 0.02, -1.07 ± 0.02
- C=[N+](C)[O-].Clc1ccc(C2=CC2)cc1 → CN(O)Cc1cc(Cl)ccc1C1=CC1: 1.70 ± 0.04, -0.93 ± 0.04
- CC(C)(C)C1=CC1.c1c[nH]cn1 → CC(C)(C)C1=C[C@H]1[C@H]1N=CCN1: 2.97 ± 0.04, 0.05 ± 0.04
- BO.OCC1=CC1 → OB[C@H]1C[C@@H]1CO: 0.23 ± 0.02, -2.75 ± 0.02
- CC1=CC1.CCO → CCO[C@H]1C[C@@H]1C: 1.96 ± 0.01, -1.70 ± 0.01
- CSC1=CC1.c1cc[nH]c1 → CSC1(C2C=CC=N2)CC1: 1.62 ± 0.03, -1.46 ± 0.03
- C1=C(Oc2ccccc2)C1.C=P → CPC1(Oc2ccccc2)C=C1: 0.62 ± 0.04, -1.50 ± 0.04
- COCC1=CC1.O=CO → CO/C=C1\CC1C(O)O: 1.58 ± 0.02, -0.90 ± 0.02
- CC(=O)NC1=CC1.CO → COC(C)(O)NC1=CC1: 1.68 ± 0.03, -0.04 ± 0.03